Calculated relative energies of isomers, kcal/mol (gas phase, electronic energies; best shapes found; from a machine-learned potential, ±0.4 kcal/mol)

| isomer | energy |
|---|---|
| CCOS(C)=O | 0.0 |
| COCS(C)=O | 16.2 |
| [CH2-][S+](O)COC | 43.7 |
| CO[CH-][S+](C)O | 44.7 |